Calculated reactions, lowest barriers found (gas phase, electronic energies; products apart; ±3 kJ/mol)

**CC/C(C)=C\NPCO**

| product | reaction energy (kJ/mol) | barrier (kJ/mol) |
|---|---|---|
| CC[C@H](C)[C@@H]1NPCO1 | -46 | 202 |
| C=PN/C=C(/C)CC.O | 18 | 236 |
| CCC(C)C=N.OC=P | 97 | 238 |
| CCC1(C)CNPCO1 | -42 | 271 |
| C.C=C(C)/C=N/PCO | 61 | 305 |

**C=NC1=CC2=C(C1)NO2**

| product | reaction energy (kJ/mol) | barrier (kJ/mol) |
|---|---|---|
| C=NC1=CC(=O)C(=N)C1 | -383 | 54 |
| C=NC1=CC2NOC2=C1 | -16 | 165 |